[R]c1cnco1 ([1,2] hydrogen shift): computed barriers against R (electronic energies, gas phase; closed-shell steps only; lowest routes found)

R = aminomethyl: NCc1cnco1 → NCC1C#[N+][CH-]O1

barrier, kcal/mol
CN(C)c1cnco1 → CN(C)C1C#[N+][CH-]O1: 77.4 ± 0.6
CCc1cnco1 → CCC1C#[N+][CH-]O1: 77.5 ± 0.5
Cc1cnco1 → CC1C#[N+][CH-]O1: 77.7 ± 0.4
NCc1cnco1 → NCC1C#[N+][CH-]O1: 78.3 ± 0.5
c1ncc(C2CO2)o1 → C1#[N+][CH-]O[C@@H]1[C@H]1CO1: 78.6 ± 0.6
NC(=O)c1cnco1 → NC(=O)C1C#[N+][CH-]O1: 80.4 ± 0.6
Brc1cnco1 → BrC1C#[N+][CH-]O1: 81.0 ± 0.5
N#CCc1cnco1 → N#CCC1C#[N+][CH-]O1: 81.1 ± 0.6
Clc1cnco1 → ClC1C#[N+][CH-]O1: 81.6 ± 0.4
FC(F)(F)Oc1cnco1 → FC(F)(F)OC1C#[N+][CH-]O1: 81.8 ± 0.7
CC(=O)c1cnco1 → CC(=O)C1C#[N+][CH-]O1: 81.9 ± 0.6
FC(F)(F)c1cnco1 → FC(F)(F)C1C#[N+][CH-]O1: 82.3 ± 0.7